Calculated barriers for different R in [R][SiH2]Cl with hydrogen cyanide (gas phase, no zero-point energy; relative to separate molecules; lowest routes found; from a machine-learned potential, ±0.5 kcal/mol)

R = tert-butyl: C#N.CC(C)(C)[SiH2]Cl → CC(C)(C)[SiH2]/N=C\Cl

R,barrier / kcal/mol,reaction energy / kcal/mol
dihydroxyboryl,30,+6
fluoro,34,+6
trimethylsilyl,35,+7
silyl,36,+7
mercapto,37,+6
hydroxy,37,+6
aminomethyl,39,+8
ethyl,40,+8
cyano,40,+6
H,43,+7
isopropyl,43,+8
tert-butyl,43,+8
ethynyl,44,+7